Loss of hydrogen chloride, calculated (electronic energies, gas phase; products apart; closed-shell steps only; machine-learned potential, ±0.5 kcal/mol)

(barrier, reaction energy; kcal/mol)
- Cl[C@@]12C[C@@H]1CSN2 → C1SN=C2CC12.Cl: 14.9, -7.0
- CC(Cl)C1(N)CC1 → CC1CCC1=N.Cl: 44.2, +11.8
- CCC(Cl)(Cl)C=S → C/C=C(\Cl)C=S.Cl: 52.6, +10.0
- N/C(Cl)=N/S → Cl.N=C=NS: 37.2, +22.4
- CC(C)(Cl)/C=C/Cl → C#CC(C)(C)Cl.Cl: 78.6, +31.4
- N=C1C=CCC1(O)Cl → Cl.N=C1C=CC=C1O: 42.2, +18.3